Lowest calculated barriers found (gas phase, electronic energies; reactants and products apart)

Reactions of C=C1CN=C1P.C[C@@H]1CO[C@@H]1S

| product | reaction energy (eV) | barrier (eV) |
|---|---|---|
| C[C@@H]1CO[C@@H]1S[C@@]1(C)CN=C1P | -1.18 ± 0.04 | 1.69 ± 0.10 |
| C[C@@H]1CO[C@@H]1S[C@]1(C)CN=C1P | -1.14 ± 0.04 | 1.79 ± 0.04 |

* * *

Reactions of C=C([SiH3])[Si@@H](C)[C@H](C)C=N

| product | reaction energy (eV) | barrier (eV) |
|---|---|---|
| C=C1[SiH2]NC[C@@H](C)[Si@@H]1C | -1.29 ± 0.03 | 2.14 ± 0.03 |
| C[C@@H]1C=N[C@@](C)([SiH3])[Si@H]1C | -0.38 ± 0.03 | 2.48 ± 0.03 |
| C=C([SiH3])[SiH2]C.C=CC=N | 1.36 ± 0.03 | 3.64 ± 0.03 |
| C[Si@@H]1[C@H]([SiH3])CC[C@@H]1C=N | -0.68 ± 0.03 | 3.91 ± 0.03 |
| C#N.C=C([SiH3])[SiH](C)CC | 0.46 ± 0.03 | 4.36 ± 0.03 |